Calculated reactions (gas phase, electronic energies; relative to the pair in contact; ±0.9 kcal/mol)

C=[N+]([O-])[O-].COC(=O)/C=C/C(F)F

| product | barrier (kcal/mol) | kind |
|---|---|---|
| COC([O-])(/C=C/C(F)F)C[N+](=O)[O-] | 7.4 | addition |
| C=[N+]([O-])OC(/C=C(\[O-])OC)C(F)F | 12.1 | addition |
| COC([O-])=C=CC(F)F.C[N+](=O)[O-] | 21.9 | hydrogen transfer between molecules |
| COC(=O)/C=[C-]/C(F)F.C[N+](=O)[O-] | 25.9 | hydrogen transfer between molecules |
| CO/C([O-])=C/C=C(F)F.C[N+](=O)[O-] | 31.6 | hydrogen transfer between molecules |